Computed reactions, easiest found (electronic energies, gas phase; reactants and products apart; closed-shell steps only; machine-learned potential)

Reactions of O=NC1CCC1
1. [O-][N+]1=CCCC1; activation energy 40.1 ± 0.4 kcal/mol   energy change -25.5 ± 0.4 kcal/mol
2. ON=C1CCC1; activation energy 62.9 ± 0.4 kcal/mol   energy change -15.8 ± 0.4 kcal/mol
Reactions of CCOC(=O)C(=O)/N=C\CO
1. CCOC(=O)/C(O)=N/C=C\O; activation energy 35.9 ± 0.8 kcal/mol   energy change -1.3 ± 0.8 kcal/mol
Reactions of C=C([SiH3])[C@@]1(F)[C@@H](C)C[C@H]1N
1. C/C([SiH3])=C(/F)C(C)CC=N; activation energy 36.7 ± 0.7 kcal/mol   energy change -6.0 ± 0.7 kcal/mol
2. C=CCC(N)/C(F)=C(\C)[SiH3]; activation energy 47.8 ± 0.7 kcal/mol   energy change +2.4 ± 0.7 kcal/mol
3. C=CCC(N)/C(F)=C(/C)[SiH3]; activation energy 51.8 ± 0.7 kcal/mol   energy change -1.2 ± 0.7 kcal/mol
4. C=C([SiH3])[C@]1(F)C=C[C@@H]1C.N; activation energy 73.6 ± 0.7 kcal/mol   energy change +21.4 ± 0.7 kcal/mol
Reactions of BC(=C)C#CO.C=C(N)BCC
1. BC(=C)C(=C=O)[BH-](CC)C(C)=[NH2+]; activation energy -11.6 ± 0.8 kcal/mol   energy change -57.5 ± 0.9 kcal/mol
2. BC1=C=C(O)CC(=[NH2+])[BH-](CC)C1; activation energy 8.3 ± 0.9 kcal/mol   energy change -31.2 ± 0.9 kcal/mol
Reactions of CSC(C)C(=S)N(O)CO
1. C=O.CSC(C)/C(S)=N\O; activation energy 32.8 ± 0.7 kcal/mol   energy change +26.6 ± 0.7 kcal/mol
2. C=O.CSC(C)C(=S)NO; activation energy 64.8 ± 0.7 kcal/mol   energy change +18.8 ± 0.7 kcal/mol
3. CS[C@H](C)[C@]1(S)OCN1O; activation energy 66.6 ± 0.8 kcal/mol   energy change +25.6 ± 0.7 kcal/mol
4. CSC(C)C(=S)/N=C\O.O; activation energy 71.9 ± 0.7 kcal/mol   energy change -28.8 ± 0.7 kcal/mol
5. CO.CSC(C)C(=S)N=O; activation energy 128.2 ± 0.7 kcal/mol   energy change +45.2 ± 2.1 kcal/mol
Reactions of C=NCCOC(CC)CC
1. C=CN=C.CCC(O)CC; activation energy 66.8 ± 0.7 kcal/mol   energy change +12.8 ± 0.7 kcal/mol
2. [CH]NCCOC(CC)CC; activation energy 82.1 ± 0.7 kcal/mol   energy change +35.1 ± 0.7 kcal/mol
3. C=NCC=O.CCCCC; activation energy 89.9 ± 2.1 kcal/mol   energy change +7.8 ± 0.7 kcal/mol
4. C=NCCO/C=C/C.CC; activation energy 114.8 ± 0.7 kcal/mol   energy change +20.9 ± 0.7 kcal/mol
Reactions of CC(=N)C#CBr.CN=C=C=CP
1. C[N+]#C/C(=C\P)C(Br)=C=C(C)[NH-]; activation energy 18.0 ± 0.8 kcal/mol   energy change -7.5 ± 0.9 kcal/mol
Reactions of F[C@H]1CC[C@@H](Br)S1
1. Br.FC1CC=CS1; activation energy 44.1 ± 0.5 kcal/mol   energy change +17.6 ± 0.5 kcal/mol
2. BrC1CC=CS1.F; activation energy 57.4 ± 0.5 kcal/mol   energy change +11.9 ± 0.5 kcal/mol
3. F[C@H]1C[C@@H](Br)CS1; activation energy 69.3 ± 0.5 kcal/mol   energy change -0.4 ± 0.5 kcal/mol
4. FC(S)C/C=C/Br; activation energy 74.2 ± 2.1 kcal/mol   energy change +19.5 ± 0.5 kcal/mol
5. F/C=C\CC(S)Br; activation energy 81.4 ± 2.1 kcal/mol   energy change +20.8 ± 0.5 kcal/mol
6. FC(Br)CCC=S; activation energy 82.1 ± 2.1 kcal/mol   energy change +17.3 ± 0.5 kcal/mol
7. F[C@@H]1CS[C@H](Br)C1; activation energy 89.7 ± 0.6 kcal/mol   energy change +1.4 ± 0.5 kcal/mol